Easiest reactions found, calculated (electronic energies, gas phase; reactants and products apart; closed-shell steps only; from a machine-learned potential)

reactant: C=P.CS(=O)(=O)/C=C/C=O
product: CPC(C=C=O)S(C)(=O)=O
barrier: 28 ± 1 kcal/mol
reaction energy: -32 ± 1 kcal/mol

reactant: C=P.CS(=O)(=O)/C=C/C=O
product: CS1(=O)=CC(C=O)CPO1
barrier: 30 ± 1 kcal/mol
reaction energy: -9 ± 1 kcal/mol

reactant: C=P.CS(=O)(=O)/C=C/C=O
product: CPOS(C)(=O)=C=CC=O
barrier: 39 ± 1 kcal/mol
reaction energy: +18 ± 1 kcal/mol

reactant: C=P.CS(=O)(=O)/C=C/C=O
product: C=PC(C=O)C=S(C)(=O)O
barrier: 40 ± 1 kcal/mol
reaction energy: +12 ± 1 kcal/mol

reactant: C=P.CS(=O)(=O)/C=C/C=O
product: C=S(=O)(/C=C/C=O)OCP
barrier: 57 ± 1 kcal/mol
reaction energy: +33 ± 1 kcal/mol

reactant: NCc1ccncc1
product: C1=CC2(CC=N1)CN2
barrier: 88 ± 2 kcal/mol
reaction energy: +41 ± 1 kcal/mol

reactant: C=[N+](C)[O-].CCN
product: CCNCN(C)O
barrier: 22 ± 1 kcal/mol
reaction energy: -16 ± 1 kcal/mol

reactant: C=[N+](C)[O-].CCN
product: CCN.[CH]N(C)O
barrier: 26 ± 1 kcal/mol
reaction energy: +29 ± 1 kcal/mol

reactant: C=[N+](C)[O-].CCN
product: C=[N+]([CH2-])O.CCN
barrier: 32 ± 1 kcal/mol
reaction energy: +34 ± 1 kcal/mol

reactant: C=[N+](C)[O-].CCN
product: C=NC.CC[NH2+][O-]
barrier: 56 ± 1 kcal/mol
reaction energy: +22 ± 1 kcal/mol

reactant: C=CC(=C)OC.O=C/C=C/CO
product: COC1=CC[C@@H](C=O)[C@H](CO)C1
barrier: 22 ± 1 kcal/mol
reaction energy: -41 ± 1 kcal/mol

reactant: C=CC(=C)OC.O=C/C=C/CO
product: C=C[C@@H](C[C@@H](C=O)/C=C/O)OC
barrier: 42 ± 1 kcal/mol
reaction energy: -17 ± 1 kcal/mol

reactant: B.NCOC(F)(F)F
product: BF.CN.O=C(F)F
barrier: 17 ± 1 kcal/mol
reaction energy: -36 ± 1 kcal/mol

reactant: B.NCOC(F)(F)F
product: FC(F)F.[BH3-]OC=[NH2+]
barrier: 88 ± 1 kcal/mol
reaction energy: -23 ± 1 kcal/mol

reactant: C#CC/C=C/C=O.C=CC(=C)C
product: C#CC[C@@H]1CC(C)=CC[C@H]1C=O
barrier: 19 ± 1 kcal/mol
reaction energy: -42 ± 1 kcal/mol

reactant: C#CC/C=C/C=O.C=CC(=C)C
product: C#C/C=C/C(C=O)CCC(=C)C
barrier: 34 ± 1 kcal/mol
reaction energy: -20 ± 1 kcal/mol